Addition, calculated reaction energy (gas phase, electronic energies; relative to separate molecules; closed-shell steps only; machine-learned potential)

(reaction energy; kcal/mol)
- CO.COCOC(C)=O → COCOC(C)(O)OC: -1.6 ± 0.4
- C[C@H]1C(=O)[C@H]1F.O=C(F)SSF → CC1=C(O[C@@](O)(F)SSF)[C@H]1F: 2.5 ± 0.8
- Br.COCc1ccc(N)cc1 → COCC1=CC=C(N)C(Br)C1: 8.6 ± 0.8
- C=[N+](C)[O-].COCC(C)C → CC(C)COCCN(C)O: -21.9 ± 0.7
- COCc1ccc(C)cc1.O=[O+][O-] → COCc1ccc(C)c(OOO)c1: -45.2 ± 0.5
- CCCC#CS.C[C@H]1O[C@H]1CO → CCC[C@@H]([C]S)OC[C@@H]1O[C@@H]1C: 15.2 ± 0.8
- C=CO.COCC(C)=O → CO/C=C(/C)OC(C)O: -12.9 ± 0.4
- CC1(C=N)CS1.Nc1nc[nH]c1O → C[C@]1([C@@H](N)[C@]2(N)N=CN=C2O)CS1: -13.7 ± 0.9
- C=[N+]=[N-].COC → COCCN=N: -18.2 ± 0.4
- CC#CCOC.c1ccncc1 → CC#CCOCC1C=NC=CC1: 7.4 ± 0.8
- C1=C(C2=CN2)C1.NSCSC=O → NSCS[C@H](O)[C@@]1(C2=CC2)C=N1: -38.3 ± 0.8
- CC(=O)O.COCOC(C)=O → COCOC(C)(O)OC(C)=O: 2.8 ± 0.5
- C=CCCOC.P → COCCC(C)P: -24.6 ± 0.5
- COCc1cccs1.O=CO → COC[C@H]1SC=C[C@@H]1OC=O: 4.8 ± 0.8
- C=CC(=C)C.COCCO → C=CC(C)COCCOC: -7.8 ± 0.4